Isomers by computed energy, kcal/mol (gas phase, electronic energies; best shapes found; from a machine-learned potential, ±0.6 kcal/mol)

| isomer | energy |
|---|---|
| N=C(Br)C(=N)SNC=O | 0.0 |
| N=CNSC(=N)C(=O)Br | 4.6 |
| N=C1SN[C@H]2N[C@]1(Br)O2 | 29.3 |

---

| isomer | energy |
|---|---|
| CCC(PC=O)SC | 0.0 |
| CCC(SC)P1CO1 | 0.5 |
| CCC(/P=C/O)SC | 5.9 |
| CCC(/P=C/[O-])[SH+]C | 46.0 |

---

| isomer | energy |
|---|---|
| O=C=C=CC12CP1C2 | 0.0 |
| O=CC#CC1=CPC1 | 4.7 |
| O=C1C=C1C12CP1C2 | 9.1 |
| O=C=C=C=C1CPC1 | 10.0 |
| O=C1C=C1C1=CPC1 | 11.7 |

---

| isomer | energy |
|---|---|
| O=CSC(F)Cl | 0.0 |
| F[C@H]1O[C@@H](Cl)S1 | 11.0 |
| FC1O[CH-][S+]1Cl | 46.0 |

---

| isomer | energy |
|---|---|
| CC(C)=C/N=C/OCN | 0.0 |
| CC(C)(C=O)/C=N/CN | 0.3 |
| CC1(C)C=NC1OCN | 17.6 |

---

| isomer | energy |
|---|---|
| BNCCN(C)C | 0.0 |
| [BH3-]/[NH+]=C/CN(C)C | 27.9 |
| [BH3-][NH2+]/C=C/N(C)C | 32.8 |
| [BH3-]N[C]C[NH+](C)C | 87.1 |

---

| isomer | energy |
|---|---|
| COC(=O)COS(=O)(=O)O | 0.0 |
| COCC(=O)OS(=O)(=O)O | 13.0 |
| COC1(O)COS(=O)(=O)O1 | 15.1 |

---

| isomer | energy |
|---|---|
| C[C@H]1C(O)=C(Cl)C[C@H]1C | 0.0 |
| C[C@@H]1[C@H]2C[C@@H](Cl)[C@]1(O)C2 | 12.9 |
| CCC(C)CC(Cl)=C=O | 21.0 |

---

| isomer | energy |
|---|---|
| C/N=C1/C=NC(=O)C1 | 0.0 |
| C/N=C1/C=NC(O)=C1 | 13.0 |
| C/N=C(/C=N)C=C=O | 16.7 |
| CNC1=C=NC(=O)C1 | 53.6 |
| C=N[C@]12C=N[C@@]1(O)C2 | 66.3 |

---

| isomer | energy |
|---|---|
| CC1=NCC(C)CC1 | 0.0 |
| C[C@H]1C=C[C@@H](C)CN1 | 10.0 |
| C=CC(C)C/N=C/C | 24.3 |
| C=NC(C)C/C=C/C | 25.7 |
| C=CC(C)C/N=C\C | 27.5 |
| C[C@H]1CN2[C@H](C)C[C@H]12 | 44.2 |